Computed activation energies (electronic energies, gas phase; relative to separate molecules; closed-shell steps only; from a machine-learned potential, ±3 kJ/mol)

reaction, barrier (kJ/mol)
CS(=O)(=O)OCC(N)=O>>CS(=O)(=O)OCC(=N)O,216
CS(=O)(=O)OCC(N)=O>>CS1(=O)(O)NC(=O)CO1,243
CS(=O)(=O)OCC(N)=O>>CS(=O)(=O)O/C=C(\N)O,259
C[BH2-][NH2+]CC(=O)OC>>CBNCC(=O)OC.[H][H],170
C[BH2-][NH2+]CC(=O)OC>>BNCC(=O)OC.C,190
C[BH2-][NH2+]CC(=O)OC>>CO[BH-](C)[NH2+]CC=O,226
C[BH2-][NH2+]CC(=O)OC>>CO.C[BH2-][NH2+]C=C=O,336
CC#COC(C)(Cl)Cl>>C=C(Cl)Cl.CC=C=O,165
CC#COC(C)(Cl)Cl>>C=C(Cl)OC#CC.Cl,214
CC#COC(C)(Cl)Cl>>CC#CCl.CC(=O)Cl,253
CC#COC(C)(Cl)Cl>>CC#COC(Cl)CCl,339
C=C(C#N)OC.CSC#CCN>>COC(C)(C#N)C(=C=CN)SC,143
CN=[N+]=[N-].COS(C)(=O)=O>>COS1(C)(=O)ON=NN1C,235
CN=[N+]=[N-].COS(C)(=O)=O>>COS(C)(=O)=N/N=[N+](/C)[O-],346
CC(=O)OCOS(C)(=O)=O.N>>CC(=O)OCOS(C)(N)(=O)O,232
C[C@@]1(F)OC(=O)C[C@H]1F>>CC(=O)C(F)CC(=O)F,210
C[C@@]1(F)OC(=O)C[C@H]1F>>C=C1OC(=O)CC1F.F,247
C[C@@]1(F)OC(=O)C[C@H]1F>>CC1(F)C=CC(=O)O1.F,260
C[C@@]1(F)OC(=O)C[C@H]1F>>CC1=C(F)CC(=O)O1.F,281
C[C@@]1(F)OC(=O)C[C@H]1F>>C=C(F)C(F)CC(=O)O,323
C[C@@]1(F)OC(=O)C[C@H]1F>>C[C@](O)(F)[C@H](F)C=C=O,323
C[C@@]1(F)OC(=O)C[C@H]1F>>C[C@@]1(F)OC(O)=C[C@H]1F,330
CN(CO)C(=O)C=N>>C/N=C(/O)C=N.C=O,139
CN(CO)C(=O)C=N>>CN1COC(N)C1=O,216
CN(CO)C(=O)C=N>>C=O.CNC(=O)C=N,252
CN(CO)C(=O)C=N>>C=[N+](CO)/C([O-])=C\N,261
CN(CO)C(=O)C=N>>CN1COC1(O)C=N,282
CN(CO)C(=O)C=N>>CN(CO)C(O)=C=N,307